Easiest reactions found, calculated (gas phase, no zero-point energy; products apart; closed-shell steps only; ±1.9 kJ/mol)

Start: C[C@H](P)[C@H](O)S

| product | reaction energy (kJ/mol) | barrier (kJ/mol) | kind |
|---|---|---|---|
| CC(P)C=S.O | 51 | 178 | loss of water |
| CC(P)C=O.S | 42 | 196 | loss of hydrogen sulfide |
| C/C=C/O.PS | 49 | 271 |  |
| C[C@@H](S)[C@@H](O)P | 10 | 280 |  |
| C/C(P)=C/S.O | 49 | 289 | loss of water |
| C[C@H](O)[C@H](P)S | 2 | 368 |  |

* * *

Start: C/N=N/C(Br)=N\C

| product | reaction energy (kJ/mol) | barrier (kJ/mol) | kind |
|---|---|---|---|
| C=N/C(Br)=N\NC | -15 | 129 | [1,5] hydrogen shift |
| CN1N=C(Br)N1C | 85 | 229 | ring closure (ring of 4) |
| C=NN/C(Br)=N\C | -14 | 279 | [1,3] hydrogen shift |

* * *

Start: CCC1(P)[C@H](C)CC[C@H]1C

| product | reaction energy (kJ/mol) | barrier (kJ/mol) | kind |
|---|---|---|---|
| CCCCC(C)C(=P)CC | 51 | 351 |  |
| CC.C[C@@H]1CC[C@@H](C)C1=P | 65 | 364 | loss of ethane |